Easiest reactions found, calculated (gas phase, no zero-point energy; relative to separate molecules; products apart, ions in contact; closed-shell steps only)

Start: C=C=C1[SiH2][BH2-][O+]=C1F
  C=CC1=[SiH][BH2-][O+]=C1F   energy change -0.65 ± 0.03 eV, barrier 1.90 ± 0.02 eV
  C=CC1=C(F)OB[SiH2]1   energy change -1.43 ± 0.02 eV, barrier 2.40 ± 0.02 eV

Start: C=C(Cl)[C@]1(C)[C@@H]2C(=S)[C@@H]21
  CC1=C(Cl)CSC2=CC21   energy change -0.09 ± 0.03 eV, barrier 1.32 ± 0.03 eV
  C=C(Cl)/C(C)=C\C=C=S   energy change -1.00 ± 0.03 eV, barrier 1.40 ± 0.03 eV
  C=C(Cl)[C@@]1(C)C2=C(S)[C@H]21   energy change 1.41 ± 0.03 eV, barrier 3.09 ± 0.03 eV

Start: N#COP1CS1.O/C=C/O
  N=C(OP1CS1)C(O)C=O   energy change -1.80 ± 0.03 eV, barrier 0.74 ± 0.03 eV
  N=C=O.O=CC(O)P1CS1   energy change -1.24 ± 0.03 eV, barrier 0.91 ± 0.03 eV

Start: O=C=C(Cl)C1CS1
  O=C1SCC=C1Cl   energy change -1.62 ± 0.02 eV, barrier 0.88 ± 0.02 eV
  O=C1S[C@@H]2C[C@]12Cl   energy change -0.35 ± 0.02 eV, barrier 1.62 ± 0.09 eV
  O=C/C(Cl)=C\C=S   energy change -0.28 ± 0.02 eV, barrier 1.69 ± 0.02 eV
  C=C(S)C(Cl)=C=O   energy change -0.05 ± 0.02 eV, barrier 2.60 ± 0.09 eV
  O=C=C=CCSCl   energy change 0.54 ± 0.02 eV, barrier 2.77 ± 0.09 eV

Start: C=NC(=C)/C(S)=C/C
  C=C1NCS/C1=C\C   energy change -0.69 ± 0.02 eV, barrier 1.49 ± 0.02 eV
  C=[NH+]C1=C([S-])C(C)C1   energy change 0.49 ± 0.02 eV, barrier 2.22 ± 0.03 eV
  C#N.C=C=C(S)CC   energy change 0.84 ± 0.02 eV, barrier 2.51 ± 0.02 eV

Start: O=C1CCON=C1Br
  N=C(Br)C(=O)CC=O   energy change -1.36 ± 0.02 eV, barrier 2.20 ± 0.09 eV
  N#CBr.O=C1CCO1   energy change -0.67 ± 0.03 eV, barrier 2.71 ± 0.03 eV
  C=CC(=O)/C(Br)=N\O   energy change 0.46 ± 0.02 eV, barrier 2.83 ± 0.02 eV
  C=C.O=C=C(Br)N=O   energy change 2.20 ± 0.03 eV, barrier 2.88 ± 0.02 eV
  OC1=CCON=C1Br   energy change 0.35 ± 0.02 eV, barrier 3.10 ± 0.02 eV
  O=C(Br)C1=NOCC1   energy change -0.48 ± 0.02 eV, barrier 3.66 ± 0.02 eV
  C=CC(=O)C(Br)N=O   energy change 1.04 ± 0.03 eV, barrier 3.92 ± 0.02 eV
  O[C@@]12C[C@@H]1ON=C2Br   energy change 0.80 ± 0.02 eV, barrier 4.07 ± 0.02 eV

Start: C=C(C)CC(=C)SNC
  C=C(C)CC(C)=S.C=N   energy change 0.36 ± 0.03 eV, barrier 1.86 ± 0.03 eV
  CNS[C@@]12CC[C@]1(C)C2   energy change 0.43 ± 0.03 eV, barrier 2.60 ± 0.09 eV
  C#CC.C=C(C)SNC   energy change 1.56 ± 0.03 eV, barrier 3.05 ± 0.03 eV
  C=C1CC(C)CN(C)S1   energy change -0.50 ± 0.03 eV, barrier 3.85 ± 0.03 eV
  C=C1CC(C)CCNS1   energy change -0.75 ± 0.03 eV, barrier 4.25 ± 0.03 eV

Start: C=CC([O-])(CC#N)CCOC
  [CH2-]C(CC#N)C(=O)CCOC   energy change 0.79 ± 0.03 eV, barrier 1.13 ± 0.03 eV
  C=C/C([O-])=C/CCC#N.CO   energy change -0.43 ± 0.03 eV, barrier 2.17 ± 0.03 eV
  C=CC([O-])(CC)CC#N.C=O   energy change 0.24 ± 0.03 eV, barrier 3.43 ± 0.03 eV
  C=C[C@@H](C#N)[C@@H]([O-])CCOC   energy change 0.04 ± 0.03 eV, barrier 3.53 ± 0.03 eV